Computed reactions, easiest found (electronic energies, gas phase; reactants and products apart; closed-shell steps only; from a machine-learned potential)

From C/N=C1\C(=O)NC1(C)O

| product | barrier (kcal/mol) | reaction energy (kcal/mol) |
|---|---|---|
| C/[NH+]=C(\C(=N)[O-])C(C)=O | 37.7 ± 0.7 | +10.8 ± 0.6 |
| C/N=C(/C(C)=O)C(N)=O | 39.3 ± 0.6 | -15.2 ± 0.6 |
| C/N=C(\C(=N)O)C(C)=O | 44.6 ± 0.6 | -3.1 ± 0.6 |
| C=NC1=C(O)NC1(C)O | 54.2 ± 0.6 | +25.4 ± 0.6 |
| C/N=C1\C(=O)N=C1C.O | 58.6 ± 0.6 | +23.3 ± 0.6 |
| CN=C=C(O)NC(C)=O | 59.7 ± 0.6 | +14.5 ± 0.6 |

From C1=CCC=C1.C=NCC1CCC1

| product | barrier (kcal/mol) | reaction energy (kcal/mol) |
|---|---|---|
| C1=CC(C/N=C/C2CCC2)CC1 | 45.2 ± 2.2 | -24.2 ± 0.8 |
| C=NC[C@H]1C[C@@H]([C@@H]2C=CCC2)C1 | 58.3 ± 0.9 | -21.1 ± 0.8 |

From C#N.C/N=C/[Si](C)(C)C

| product | barrier (kcal/mol) | reaction energy (kcal/mol) |
|---|---|---|
| C=NC(C=N)[Si](C)(C)C | 34.6 ± 0.6 | -11.3 ± 0.7 |
| C=NC(N=C)[Si](C)(C)C | 39.4 ± 0.7 | -3.3 ± 0.7 |
| C/N=C(/C=N)[Si](C)(C)C | 57.2 ± 0.6 | -10.2 ± 0.6 |
| C/N=C\N=C/[Si](C)(C)C | 69.6 ± 0.7 | -5.8 ± 0.6 |

From C/C=N\C1(CO)CN1

| product | barrier (kcal/mol) | reaction energy (kcal/mol) |
|---|---|---|
| C=[NH+][C-](CO)/N=C\C | 44.5 ± 0.6 | +16.2 ± 0.6 |
| C=C/N=C1\CN1.CO | 82.8 ± 0.6 | +34.3 ± 0.6 |

From C/N=C\C(F)F

| product | barrier (kcal/mol) | reaction energy (kcal/mol) |
|---|---|---|
| C=NC=C(F)F.[H][H] | 71.0 ± 0.4 | +36.2 ± 0.4 |
| C=N/C=C/F.F | 72.9 ± 0.4 | +14.5 ± 0.4 |
| CN1[C@@H](F)[C@@H]1F | 78.8 ± 0.4 | +16.1 ± 0.4 |
| CN[C]C(F)F | 80.5 ± 0.4 | +32.6 ± 0.4 |
| CN=C=CF.F | 84.7 ± 0.5 | +29.6 ± 0.4 |
| CN(F)/C=C/F | 87.3 ± 0.4 | +50.1 ± 0.4 |

From C=C=C(/C=N\C)CC

| product | barrier (kcal/mol) | reaction energy (kcal/mol) |
|---|---|---|
| C=C/C(=C\N=C)CC | 25.0 ± 0.6 | -17.6 ± 0.6 |
| C=C1C(CC)=CN1C | 48.6 ± 0.6 | +1.1 ± 0.6 |
| C=NC1C(C)=C1CC | 49.5 ± 0.6 | +9.9 ± 0.6 |
| C=C.CC#C/C=N\C | 57.0 ± 0.6 | +22.2 ± 0.6 |
| C=N[C@@H]1C(=C)[C@H]1CC | 63.0 ± 2.1 | +6.1 ± 0.6 |